Calculated relative energies of isomers, kcal/mol (electronic energies, gas phase; best shapes found; from a machine-learned potential, ±0.6 kcal/mol)

| isomer | energy |
|---|---|
| ClC=C=C1C=CN=N1 | 0.0 |
| C#Cc1ccnn1Cl | 4.0 |
| C#CC1(Cl)C=CN=N1 | 10.9 |
| C#C/C(C=C=N)=N\Cl | 19.4 |